C=C/C=C/C(C)(C)C with 6 partners: lowest computed barriers found (electronic energies, gas phase; relative to separate molecules; closed-shell steps only)

- formonitrile oxide → C=C[C@@H]1C=NO[C@H]1C(C)(C)C (barrier 14 ± 1 kcal/mol, reaction energy -43 ± 1 kcal/mol)
- nitrone → CN1CC(/C=C/C(C)(C)C)CO1 (barrier 17 ± 1 kcal/mol, reaction energy -27 ± 1 kcal/mol)
- phosphine → C/C=C\C(P)C(C)(C)C (barrier 35 ± 2 kcal/mol, reaction energy -20 ± 1 kcal/mol)
- boron trifluoride → CC(C)(C)/C=C/C(CF)B(F)F (barrier 43 ± 1 kcal/mol, reaction energy +23 ± 1 kcal/mol)
- hydroxylamine → CC(C)(C)C/C=C\CON (barrier 55 ± 1 kcal/mol, reaction energy -11 ± 1 kcal/mol)
- ethanol → CC(C)(C)C/C=C\CCCO (barrier 62 ± 1 kcal/mol, reaction energy -19 ± 1 kcal/mol)